Easiest reactions found, calculated (electronic energies, gas phase; reactants and products apart)

reaction, barrier, reaction energy (eV)
[NH2+]=C1C=CC(=CCC2CC2)C=C1 -> Nc1ccc(C2C[CH+]CC2)cc1 | 1.39 ± 0.04 | 0.77 ± 0.09
[NH2+]=C1C=CC(=CCC2CC2)C=C1 -> N=C1C=C/C(=C\CC2CC2)[CH+]C1 | 3.74 ± 0.04 | 2.29 ± 0.04
[NH2+]=C1C=CC(=CCC2CC2)C=C1 -> N=C1C=CC(CCC2CC2)=C[CH+]1 | 4.76 ± 0.04 | 1.83 ± 0.04
C=C1NC1/C(O)=C/N -> C=C(N)/C=C(\[O-])C=[NH2+] | 1.07 ± 0.09 | -0.96 ± 0.03
C=C1NC1/C(O)=C/N -> N=C1C=C(O)C(N)C1 | 1.13 ± 0.09 | -2.07 ± 0.02
C=C1NC1/C(O)=C/N -> N/C=C(\O)[C@H]1[C@@H]2CN21 | 3.06 ± 0.03 | 0.40 ± 0.02
C=C1NC1/C(O)=C/N -> C#CC(N)/C(O)=C/N | 3.89 ± 0.02 | -0.21 ± 0.02
C=NC(C)CC(N)=C=O -> C[C@H]1CC(=N)[C@@H](O)C=N1 | 1.71 ± 0.03 | -1.13 ± 0.03
C=NC(C)CC(N)=C=O -> C=N[C@]1(C)C[C@@]1(N)C=O | 1.85 ± 0.03 | -0.03 ± 0.03
CBNOC(C)(C)CC -> CCC(C)(C)[O+]1N[BH-]1C | 1.06 ± 0.03 | 0.81 ± 0.03
CBNOC(C)(C)CC -> CB=N.CCC(C)(C)O | 2.56 ± 0.03 | -0.94 ± 0.03
CBNOC(C)(C)CC -> C=C(C)CC.CBNO | 2.66 ± 0.03 | 0.91 ± 0.03
CBNOC(C)(C)CC -> CBNO.CC=C(C)C | 2.70 ± 0.03 | 0.86 ± 0.03
CBNOC(C)(C)CC -> B1CN1.CCC(C)(C)O | 3.21 ± 0.03 | 0.72 ± 0.03
CBNOC(C)(C)CC -> CCC(C)(C)OBNC | 4.09 ± 0.03 | -2.65 ± 0.03
O=C=CC1=NN1.O=C=NC(F)Br -> N=C(C=C=O)N1C(=O)N1C(F)Br | 0.90 ± 0.04 | -0.63 ± 0.04
COC(C)(CO)N(C)O -> C/C(CO)=[N+](\C)[O-].CO | 1.64 ± 0.03 | 0.57 ± 0.03
COC(C)(CO)N(C)O -> C=NC(C)(CO)OC.O | 2.62 ± 0.03 | -0.98 ± 0.03